[1,6] hydrogen shift, calculated barrier (electronic energies, gas phase; closed-shell steps only; machine-learned potential, ±3 kJ/mol)

barrier in kJ/mol
[N-]=[N+]=N/C=C\N → N=C/C=N\N=N: 183
CCC1=C=NC(C)C=C1C → CCC1=C(C)CC(C)=N[C]1: 188
C=CC/C=C\N=[N+]=[N-] → C=C/C=C/C=N\N=N: 190
[N-]=[N+]=N/C=C/CO → N=N/N=C\C=C/O: 319
C/C=C/N=[N+]=[N-] → C=C/C=N\N=N: 342
N#CC/C=C/N=[N+]=[N-] → N#C/C=C/C=N\N=N: 347